[1,2] shift of a group, calculated barrier and reaction energy (gas phase, electronic energies; closed-shell steps only; from a machine-learned potential)

(barrier, reaction energy; kcal/mol)
- CC1=CC([O-])=C=[S+]C1=S → Cc1cc(=O)c(=S)c1=S: 24.3 ± 2.1, -47.7 ± 2.1
- CC1=NCC1(C)N(O)S → CC1=NCC1(C)/N=[SH]\O: 42.6 ± 0.6, -3.7 ± 0.6
- CNSC#CCCl → C=C(Cl)[C]SNC: 42.3 ± 0.5, +18.2 ± 0.5
- O=C(CCCO)CC(O)[N+](=O)[O-] → O=NOC(O)CC(=O)CCCO: 45.6 ± 0.9, +1.0 ± 0.8
- N#C/C=C\C([O-])O → N#C[CH-]C(O)C=O: 14.9 ± 0.5, +0.9 ± 0.5
- NC(=O)C(O)CC(=O)C[N+](=O)[O-] → NC(=O)C(O)CC(=O)CON=O: 67.3 ± 0.8, +0.4 ± 0.8
- C[Si](Cl)(CN)CS → [CH2-][SH+][Si](C)(Cl)CN: 66.2 ± 0.5, +54.1 ± 0.5
- CP(C)C(O)CC(=O)CS → CP(C)(O)=CCC(=O)CS: 67.7 ± 2.1, -6.1 ± 0.7
- C#CCC(O)CC(=O)C[N+](=O)[O-] → C#CCC(O)CC(=O)CON=O: 67.7 ± 0.8, +1.8 ± 0.8
- C#CC1(C)CCON(C)S1 → C#CC1(C)CCO/S1=N\C: 43.4 ± 2.1, -6.0 ± 0.7